Computed barriers and reaction energies (gas phase, electronic energies; reactants and products apart; from a machine-learned potential)

C=[C:2]=[CH:1]SC.[ClH:3] → C=[CH:2][CH:1](SC)[Cl:3] (addition): broken Cl3–H4; formed C1–Cl3, C2–H4; activation energy 18.4 ± 0.5 kcal/mol, ΔE = -26.6 ± 0.4 kcal/mol

CSC=[C:1]=[CH2:2].[ClH:3] → CS/C=[C:1](\[CH3:2])[Cl:3] (addition): broken Cl3–H4; formed C1–Cl3, C2–H4; activation energy 40.0 ± 0.4 kcal/mol, ΔE = -31.0 ± 0.4 kcal/mol

CSC=[C:1]=[CH2:2].[ClH:3] → CS/C=[C:1](/[CH3:2])[Cl:3] (addition): broken Cl3–H4; formed C1–Cl3, C2–H4; activation energy 41.6 ± 0.4 kcal/mol, ΔE = -31.9 ± 0.4 kcal/mol

C=[C:2]=[CH:1]SC.[ClH:3] → C=[C:2]([CH2:1]SC)[Cl:3] (addition): broken Cl3–H4; formed C1–H4, C2–Cl3; activation energy 42.3 ± 0.4 kcal/mol, ΔE = -28.9 ± 0.4 kcal/mol

C=C=[CH:1][SiH3:2].[ClH:3] → C=C=[CH2:1].[SiH3:2][Cl:3] (exchange): broken C1–Si2, Cl3–H4; formed C1–H4, Si2–Cl3; activation energy 33.7 ± 0.4 kcal/mol, ΔE = -19.4 ± 0.3 kcal/mol

[ClH:3].[SiH3][CH:1]=C=[CH2:2] → [ClH:3].[SiH3][CH2:1]C#[CH:2] (exchange): broken C2–H4, Cl3–H5; formed C1–H5, H4–Cl3; activation energy 34.8 ± 0.3 kcal/mol, ΔE = 2.7 ± 0.3 kcal/mol

C=C=C[SiH3:1].[ClH:2] → C=C=C[SiH2:1][Cl:2].[H:3][H:4] (exchange): broken Si1–H3, Cl2–H4; formed Si1–Cl2, H3–H4; activation energy 36.1 ± 0.3 kcal/mol, ΔE = -19.9 ± 0.3 kcal/mol

[ClH:3].[SiH3]C=[C:1]=[CH2:2] → [SiH3]/C=[C:1](\[CH3:2])[Cl:3] (addition): broken Cl3–H4; formed C1–Cl3, C2–H4; activation energy 36.4 ± 0.3 kcal/mol, ΔE = -29.4 ± 0.3 kcal/mol

C=[C:2]=[CH:1][SiH3].[ClH:3] → C=[C:2]([CH2:1][SiH3])[Cl:3] (addition): broken Cl3–H4; formed C1–H4, C2–Cl3; activation energy 38.5 ± 0.3 kcal/mol, ΔE = -27.6 ± 0.4 kcal/mol

C=[C:2]=[CH:1][SiH3].[ClH:3] → C=[CH:2][CH:1]([SiH3])[Cl:3] (addition): broken Cl3–H4; formed C1–Cl3, C2–H4; activation energy 45.5 ± 0.4 kcal/mol, ΔE = -23.5 ± 0.4 kcal/mol

C=[C:2]=[CH:1]c1ccncc1.[ClH:3] → C=[CH:2][CH:1](c1ccncc1)[Cl:3] (addition): broken Cl3–H4; formed C1–Cl3, C2–H4; activation energy 38.5 ± 2.2 kcal/mol, ΔE = -24.2 ± 0.7 kcal/mol

C(c1ccncc1)=[C:1]=[CH2:2].[ClH:3] → C(/c1ccncc1)=[C:1](/[CH3:2])[Cl:3] (addition): broken Cl3–H4; formed C1–Cl3, C2–H4; activation energy 41.9 ± 0.7 kcal/mol, ΔE = -29.8 ± 0.7 kcal/mol

C=[C:2]=[CH:1]c1ccncc1.[ClH:3] → C=[C:2]([CH2:1]c1ccncc1)[Cl:3] (addition): broken Cl3–H4; formed C1–H4, C2–Cl3; activation energy 43.0 ± 0.7 kcal/mol, ΔE = -27.1 ± 0.7 kcal/mol

C=C=C[c:1]1ccnc[cH:2]1.[ClH:3] → C=C=C[C:1]1([Cl:3])C=CN=C[CH2:2]1 (addition): broken Cl3–H4; formed C1–Cl3, C2–H4; activation energy 46.7 ± 0.8 kcal/mol, ΔE = 17.9 ± 0.7 kcal/mol

C(c1ccncc1)=[C:1]=[CH2:2].[ClH:3] → C(/c1ccncc1)=[CH:1]/[CH2:2][Cl:3] (addition): broken Cl3–H4; formed C1–H4, C2–Cl3; activation energy 47.1 ± 0.7 kcal/mol, ΔE = -26.9 ± 0.7 kcal/mol

C=[C:2]=[CH:1]Cl.[ClH:3] → C=[CH:2][CH:1](Cl)[Cl:3] (addition): broken Cl3–H4; formed C1–Cl3, C2–H4; activation energy 33.9 ± 2.0 kcal/mol, ΔE = -28.7 ± 0.3 kcal/mol

ClC=[C:1]=[CH2:2].[ClH:3] → Cl/C=[CH:1]\[CH2:2][Cl:3] (addition): broken Cl3–H4; formed C1–H4, C2–Cl3; activation energy 35.3 ± 2.0 kcal/mol, ΔE = -31.3 ± 0.3 kcal/mol

ClC=[C:1]=[CH2:2].[ClH:3] → Cl/C=[C:1](\[CH3:2])[Cl:3] (addition): broken Cl3–H4; formed C1–Cl3, C2–H4; activation energy 42.7 ± 0.3 kcal/mol, ΔE = -33.8 ± 0.3 kcal/mol

ClC=[C:1]=[CH2:2].[ClH:3] → Cl/C=[C:1](/[CH3:2])[Cl:3] (addition): broken Cl3–H4; formed C1–Cl3, C2–H4; activation energy 44.4 ± 0.3 kcal/mol, ΔE = -33.7 ± 0.3 kcal/mol

C=[C:2]=[CH:1]Cl.[ClH:3] → C=[C:2]([CH2:1]Cl)[Cl:3] (addition): broken Cl3–H4; formed C1–H4, C2–Cl3; activation energy 44.9 ± 0.3 kcal/mol, ΔE = -32.2 ± 0.3 kcal/mol

C=[C:1]=CC(O)=[O:2].[ClH:3] → C=[C:1](C=C(O)[OH:2])[Cl:3] (addition): broken Cl3–H4; formed C1–Cl3, O2–H4; activation energy 14.8 ± 0.5 kcal/mol, ΔE = -9.6 ± 0.5 kcal/mol

C=C=C[C:1](O)=[O:2].[ClH:3] → C=C=C[C:1](O)([OH:2])[Cl:3] (addition): broken Cl3–H4; formed C1–Cl3, O2–H4; activation energy 24.8 ± 0.5 kcal/mol, ΔE = 8.3 ± 0.5 kcal/mol

O=C(O)[CH:1]=C=[CH2:2].[ClH:3] → O=C(O)[CH2:1]C#[CH:2].[ClH:3] (exchange): broken C2–H4, Cl3–H5; formed C1–H5, H4–Cl3; activation energy 38.5 ± 0.5 kcal/mol, ΔE = 3.8 ± 0.5 kcal/mol

O=C(O)C=[C:1]=[CH2:2].[ClH:3] → O=C(O)/C=[CH:1]/[CH2:2][Cl:3] (addition): broken Cl3–H4; formed C1–H4, C2–Cl3; activation energy 41.2 ± 2.1 kcal/mol, ΔE = -29.2 ± 0.5 kcal/mol

C=[C:2]=[CH:1]C(=O)O.[ClH:3] → C=[C:2]([CH2:1]C(=O)O)[Cl:3] (addition): broken Cl3–H4; formed C1–H4, C2–Cl3; activation energy 42.8 ± 0.5 kcal/mol, ΔE = -27.9 ± 0.5 kcal/mol

C=C=C[C:1](C)=[O:2].[ClH:3] → C=C=C[C:1](C)([OH:2])[Cl:3] (addition): broken Cl3–H4; formed C1–Cl3, O2–H4; activation energy 22.9 ± 0.5 kcal/mol, ΔE = -5.0 ± 0.5 kcal/mol

C=[C:1]=CC(C)=[O:2].[ClH:3] → C=[C:1](/C=C(\C)[OH:2])[Cl:3] (addition): broken Cl3–H4; formed C1–Cl3, O2–H4; activation energy 32.8 ± 0.5 kcal/mol, ΔE = -18.2 ± 0.5 kcal/mol

C=[C:2]=[CH:1]C(C)=O.[ClH:3] → C=[C:2]([CH2:1]C(C)=O)[Cl:3] (addition): broken Cl3–H4; formed C1–H4, C2–Cl3; activation energy 41.2 ± 0.5 kcal/mol, ΔE = -25.8 ± 0.5 kcal/mol

CC(=O)C=[C:1]=[CH2:2].[ClH:3] → CC(=O)/C=[C:1](\[CH3:2])[Cl:3] (addition): broken Cl3–H4; formed C1–Cl3, C2–H4; activation energy 42.9 ± 0.5 kcal/mol, ΔE = -30.1 ± 0.5 kcal/mol

C[CH:1]=C=[CH2:2].[ClH:3] → C[CH2:1]C#[CH:2].[ClH:3] (exchange): broken C2–H4, Cl3–H5; formed C1–H5, H4–Cl3; activation energy 33.7 ± 0.4 kcal/mol, ΔE = 0.6 ± 0.3 kcal/mol

CC=[C:1]=[CH2:2].[ClH:3] → C/C=[C:1](/[CH3:2])[Cl:3] (addition): broken Cl3–H4; formed C1–Cl3, C2–H4; activation energy 35.1 ± 0.3 kcal/mol, ΔE = -33.2 ± 0.3 kcal/mol

C=[C:2]=[CH:1]C.[ClH:3] → C=[CH:2][CH:1](C)[Cl:3] (addition): broken Cl3–H4; formed C1–Cl3, C2–H4; activation energy 35.4 ± 0.3 kcal/mol, ΔE = -29.6 ± 0.4 kcal/mol

CC=[C:1]=[CH2:2].[ClH:3] → C/C=[CH:1]\[CH2:2][Cl:3] (addition): broken Cl3–H4; formed C1–H4, C2–Cl3; activation energy 36.3 ± 0.4 kcal/mol, ΔE = -28.2 ± 0.3 kcal/mol

CC=[C:1]=[CH2:2].[ClH:3] → C/C=[C:1](\[CH3:2])[Cl:3] (addition): broken Cl3–H4; formed C1–Cl3, C2–H4; activation energy 37.7 ± 0.3 kcal/mol, ΔE = -31.8 ± 0.4 kcal/mol

C=[C:2]=[CH:1]C.[ClH:3] → C=[C:2]([CH2:1]C)[Cl:3] (addition): broken Cl3–H4; formed C1–H4, C2–Cl3; activation energy 39.7 ± 0.4 kcal/mol, ΔE = -30.6 ± 0.4 kcal/mol

FC(F)(F)OC=[C:1]=[CH2:2].[ClH:3] → FC(F)(F)O/C=[CH:1]/[CH2:2][Cl:3] (addition): broken Cl3–H4; formed C1–H4, C2–Cl3; activation energy 32.8 ± 2.1 kcal/mol, ΔE = -33.0 ± 0.6 kcal/mol